Calculated reactions (gas phase, no zero-point energy; relative to the pair in contact; products in contact; machine-learned potential, ±4 kJ/mol)

C=[N+]([O-])[O-:3].CC(=O)C[CH:1](C)[Br:2] → C=[N+]([O-])[O:3][CH:1](C)CC(C)=O.[Br-:2] (substitution at carbon): broken C1–Br2; formed C1–O3; Ea = 70 kJ/mol, reaction energy -56 kJ/mol

C=[N+]([O-])[O-:4].CC(=O)[CH2:3][CH:1](C)[Br:2] → C=[N+]([O-])[OH:4].CC(=O)/[CH:3]=[CH:1]\C.[Br-:2] (loss of bromide): broken C1–Br2, C3–H5; formed H5–O4; Ea = 78 kJ/mol, reaction energy +20 kJ/mol

CC(=O)[CH2:3][CH:1](C)[Br:2].[O-][N+]([O-])=[CH2:4] → CC(=O)/[CH:3]=[CH:1]\C.O=[N+]([O-])[CH3:4].[Br-:2] (loss of bromide): broken C1–Br2, C3–H5; formed H5–C4; Ea = 90 kJ/mol, reaction energy -46 kJ/mol

CC(=O)C[CH:1](C)[Br:2].[O-][N+]([O-])=[CH2:3] → CC(=O)C[CH:1](C)[CH2:3][N+](=O)[O-].[Br-:2] (substitution at carbon): broken C1–Br2; formed C1–C3; Ea = 91 kJ/mol, reaction energy -166 kJ/mol

C=[N+]([O-])[O-:4].CC(=O)C[CH:2]([CH3:1])[Br:3] → C=[N+]([O-])[OH:4].CC(=O)C[CH:2]=[CH2:1].[Br-:3] (loss of bromide): broken C1–H5, C2–Br3; formed H5–O4; Ea = 120 kJ/mol, reaction energy +25 kJ/mol